Computed reactions and their energies (gas phase, no zero-point energy; products apart; machine-learned potential, ±0.5 kcal/mol)

CC(CO)C(P)=C=CO

| product | reaction energy (kcal/mol) | kind |
|---|---|---|
| C/C=C(P)/C=C/O.C=O | 3.3 | loss of formaldehyde |
| CC(CO)C(=P)/C=C/O | -17.4 | [1,3] hydrogen shift |
| CC(CO)/C(P)=C/C=O | -21.6 | [1,3] hydrogen shift |
| C[C@H]1CO/C(=C\O)[C@@H]1P | -26.0 |  |
| C=O.CCC(P)=C=CO | 20.0 | loss of formaldehyde |

COCC(C)(N)F

| product | reaction energy (kcal/mol) | kind |
|---|---|---|
| CO/C=C(/C)N.F | 17.4 | loss of hydrogen fluoride |
| COCC(C)=N.F | 15.7 | loss of hydrogen fluoride |
| CO[CH-]C(C)([NH3+])F | 77.4 | [1,3] hydrogen shift |
| CNC(C)(F)CO | -3.3 |  |
| CCC(=N)F.CO | 10.9 | loss of methanol |
| C.C=C(N)F.C=O | 35.0 |  |
| C.COCC(=N)F | 18.1 | loss of methane |